Calculated barriers for different R in [R]CS(=O)(=O)Cl with methanethiolate (substitution at sulfur) (gas phase, no zero-point energy; relative to the pair in contact; products in contact; lowest routes found; machine-learned potential)

R = oxiranyl: C[S-].O=S(=O)(Cl)CC1CO1 → CSS(=O)(=O)CC1CO1.[Cl-]

| R | barrier (kcal/mol) | reaction energy (kcal/mol) |
|---|---|---|
| 2-thienyl | 5.8 ± 0.8 | -28.3 ± 0.8 |
| mercapto | 5.9 ± 0.6 | -34.4 ± 0.6 |
| 4-(trifluoromethyl)phenyl | 6.4 ± 1.2 | -27.3 ± 1.2 |
| hydroxy | 6.7 ± 0.6 | -11.1 ± 0.6 |
| fluoromethyl | 6.7 ± 0.7 | -29.4 ± 0.6 |
| bromo | 7.1 ± 0.6 | -27.2 ± 0.6 |
| methylthio | 7.5 ± 0.6 | -19.8 ± 0.6 |
| 4-methoxyphenyl | 7.6 ± 1.1 | -26.0 ± 1.1 |
| oxiranyl | 9.0 ± 0.7 | -26.2 ± 0.7 |
| hydroxymethyl | 9.5 ± 0.6 | -19.4 ± 0.6 |